Calculated reactions, lowest barriers found (gas phase, no zero-point energy; reactants and products apart; closed-shell steps only; from a machine-learned potential)

reactant: C[Si]1(F)CC1.[BH2-]1[SH+]C12CO2
product: CC[Si](C)(F)[S+]1[BH2-]C12CO2
reaction energy: -61.1 ± 0.7 kcal/mol
barrier: 20.4 ± 0.7 kcal/mol

reactant: C[Si]1(F)CC1.[BH2-]1[SH+]C12CO2
product: C[Si]1(F)CCCC2([BH2-][SH+]2)O1
reaction energy: -111.8 ± 0.7 kcal/mol
barrier: 36.9 ± 0.8 kcal/mol

reactant: C=C(F)OCN1C=CC1O
product: C=C(F)OC/N=C/C=C/O
reaction energy: -19.5 ± 0.7 kcal/mol
barrier: 22.4 ± 0.7 kcal/mol

reactant: C=C(F)OCN1C=CC1O
product: C=C(F)OC/N=C/C=C\O
reaction energy: -22.9 ± 0.7 kcal/mol
barrier: 31.3 ± 0.7 kcal/mol

reactant: C=C(F)OCN1C=CC1O
product: C=C(F)OC/N=C\C=C\O
reaction energy: -14.2 ± 0.7 kcal/mol
barrier: 35.1 ± 0.7 kcal/mol

reactant: C=C(F)OCN1C=CC1O
product: C=C(F)OCN/C=C\C=O
reaction energy: -29.6 ± 0.7 kcal/mol
barrier: 46.5 ± 0.7 kcal/mol

reactant: C=C(F)OCN1C=CC1O
product: C=C(F)OC/N=C/CC=O
reaction energy: -21.0 ± 0.7 kcal/mol
barrier: 56.6 ± 0.7 kcal/mol

reactant: C=C(N)O.C=NC=C=C=O
product: NC(=O)CCNC=C=C=O
reaction energy: -58.0 ± 0.7 kcal/mol
barrier: 3.4 ± 0.7 kcal/mol

reactant: C=C(N)O.C=NC=C=C=O
product: N=C(O)CCNC=C=C=O
reaction energy: -46.5 ± 0.7 kcal/mol
barrier: 11.5 ± 0.7 kcal/mol

reactant: C=C(N)O.C=NC=C=C=O
product: [NH2+]=C(O)CC/N=C/C#C[O-]
reaction energy: -7.9 ± 0.7 kcal/mol
barrier: 12.8 ± 0.7 kcal/mol

reactant: CCC1(F)CNC1
product: CC=C1CNC1.F
reaction energy: +19.0 ± 0.5 kcal/mol
barrier: 62.4 ± 0.5 kcal/mol

reactant: CCC1(F)CNC1
product: CCC1=CNC1.F
reaction energy: +19.6 ± 0.5 kcal/mol
barrier: 63.1 ± 0.5 kcal/mol

reactant: C1S[C@H]2CO[C@@H]12.NC1C=C1C=O
product: N[C@@H]1/C(=C/O)[C@H]1[C@H]1O[C@H]2CS[C@@H]12
reaction energy: -33.8 ± 0.8 kcal/mol
barrier: 52.4 ± 0.8 kcal/mol

reactant: CC1CN(CF)C1=S
product: C=CC.FCN=C=S
reaction energy: +16.7 ± 0.6 kcal/mol
barrier: 54.7 ± 0.6 kcal/mol

reactant: CC1CN(CF)C1=S
product: C=NCC(C)C(F)=S
reaction energy: +8.6 ± 0.6 kcal/mol
barrier: 57.7 ± 0.6 kcal/mol

reactant: CC1CN(CF)C1=S
product: CC1=C(S)N(CF)C1
reaction energy: +21.4 ± 0.6 kcal/mol
barrier: 71.7 ± 0.6 kcal/mol

reactant: CC1CN(CF)C1=S
product: CC(C=S)C/N=C\F
reaction energy: +8.2 ± 0.6 kcal/mol
barrier: 79.6 ± 0.6 kcal/mol

reactant: CC1CN(CF)C1=S
product: CC1=C([S-])[NH+](CF)C1
reaction energy: +32.3 ± 0.6 kcal/mol
barrier: 83.8 ± 0.6 kcal/mol

reactant: CC1CN(CF)C1=S
product: CC(C=S)/C=N/CF
reaction energy: +11.1 ± 0.6 kcal/mol
barrier: 88.5 ± 2.1 kcal/mol